Computed reactions, easiest found (electronic energies, gas phase; products apart; closed-shell steps only; machine-learned potential)

From CBO

| product | barrier (kcal/mol) | reaction energy (kcal/mol) |
|---|---|---|
| CB=O.[H][H] | 58.6 ± 0.2 | 12.2 ± 0.2 |
| B=O.C | 63.5 ± 0.3 | 10.8 ± 0.2 |

From O=[N+]([O-])CBc1ccncc1

| product | barrier (kcal/mol) | reaction energy (kcal/mol) |
|---|---|---|
| B1CN2O[C@H]3C=NC=C[C@]13O2 | 57.3 ± 0.8 | 41.4 ± 0.8 |
| O=NOCBc1ccncc1 | 67.5 ± 0.8 | 3.6 ± 0.8 |

From CN(C)BCC(F)F

| product | barrier (kcal/mol) | reaction energy (kcal/mol) |
|---|---|---|
| C=CF.CN(C)BF | 40.3 ± 0.6 | -7.8 ± 0.6 |
| CN(C)B/C=C/F.F | 60.5 ± 0.6 | 17.1 ± 0.6 |
| CN1CB1CC(F)F.[H][H] | 70.3 ± 0.6 | 52.5 ± 0.6 |
| CN1BCC(F)C1.F | 93.1 ± 0.6 | 1.5 ± 0.6 |

From FBCCl

| product | barrier (kcal/mol) | reaction energy (kcal/mol) |
|---|---|---|
| CB(F)Cl | 43.9 ± 0.3 | -41.9 ± 0.3 |
| FCBCl | 53.6 ± 0.3 | 19.1 ± 0.3 |

From CS(=O)(=O)CBc1cccs1

| product | barrier (kcal/mol) | reaction energy (kcal/mol) |
|---|---|---|
| CS(=O)(O)=CBc1cccs1 | 51.0 ± 0.8 | 25.2 ± 0.8 |
| C=S(=O)(O)CBc1cccs1 | 62.9 ± 0.8 | 46.2 ± 0.8 |

From BCCO

| product | barrier (kcal/mol) | reaction energy (kcal/mol) |
|---|---|---|
| [BH3-]CC=[OH+] | 18.1 ± 0.3 | 16.7 ± 0.3 |
| BC=C.O | 50.4 ± 0.3 | 8.2 ± 0.3 |

From N#CCCBc1ccco1

| product | barrier (kcal/mol) | reaction energy (kcal/mol) |
|---|---|---|
| N#CCCB1C=CC=CO1 | 57.1 ± 0.7 | -40.4 ± 0.7 |
| C1=NB(c2ccco2)CC1 | 72.3 ± 0.7 | -17.3 ± 0.7 |
| N#CCCBC=C=CC=O | 76.7 ± 0.7 | 31.5 ± 0.8 |
| B1CCC(c2ccco2)=N1 | 79.0 ± 0.7 | -9.1 ± 0.7 |
| C#N.C=CBc1ccco1 | 96.7 ± 0.7 | 28.2 ± 0.7 |

From ClCBCc1ccncc1

| product | barrier (kcal/mol) | reaction energy (kcal/mol) |
|---|---|---|
| C=C1C=CN=CC1CBCl | 30.9 ± 0.7 | 3.0 ± 0.7 |
| CB(Cl)Cc1ccncc1 | 35.0 ± 0.7 | -40.3 ± 0.7 |
| ClCB1CC12C=CN=CC2 | 92.6 ± 0.7 | 46.3 ± 0.7 |

From N#CCCBCl

| product | barrier (kcal/mol) | reaction energy (kcal/mol) |
|---|---|---|
| ClBN=C1CC1 | 43.1 ± 0.4 | 18.5 ± 0.4 |
| ClC1=NBCC1 | 73.6 ± 0.4 | 13.1 ± 0.4 |
| ClB1CCC=N1 | 76.7 ± 0.4 | -17.4 ± 0.4 |
| N=C1CC1BCl | 88.0 ± 0.5 | 34.1 ± 0.4 |
| N=C=CCBCl | 94.0 ± 0.4 | 26.8 ± 0.4 |

From COCBBr

| product | barrier (kcal/mol) | reaction energy (kcal/mol) |
|---|---|---|
| BrB1COC1.[H][H] | 50.4 ± 0.4 | 32.0 ± 0.3 |
| B1COC1.Br | 58.6 ± 0.4 | 49.3 ± 0.4 |
| C=BBr.CO | 85.8 ± 0.4 | 32.1 ± 0.3 |

From COCBCCOC

| product | barrier (kcal/mol) | reaction energy (kcal/mol) |
|---|---|---|
| COCB(C)COC | 52.7 ± 0.6 | -10.9 ± 0.6 |
| COCCB(C)OC | 60.1 ± 0.6 | -55.5 ± 0.6 |
| C=O.CCBCOC | 86.8 ± 2.1 | 9.3 ± 0.6 |
| C.COCBCC=O | 91.5 ± 2.1 | -3.9 ± 0.6 |

From B(Cc1ccccc1)C1CCC1

| product | barrier (kcal/mol) | reaction energy (kcal/mol) |
|---|---|---|
| B(Cc1ccccc1)CC1CC1 | 60.3 ± 2.2 | 0.9 ± 0.8 |